Isomers, calculated energies in eV (gas phase, no zero-point energy; best shapes found)

| isomer | energy |
|---|---|
| C#CCP=O | 0.00 |
| [C]1CC=PO1 | 0.95 ± 0.02 |
| [C-]1=CCP=[O+]1 | 1.81 ± 0.02 |

---

| isomer | energy |
|---|---|
| NC(=O)C1C=C(c2ccco2)C1 | 0.00 |
| O=C1N[C@@]2(c3ccco3)C[C@@H]1C2 | 0.12 ± 0.04 |
| N=C(O)C1C=C(c2ccco2)C1 | 0.49 ± 0.04 |

---

| isomer | energy |
|---|---|
| C[C@@]1(Cl)CCC[C@H]1C(=S)Br | 0.00 |
| C[C@]1(C(=S)Br)CC[C@H](Cl)C1 | 0.03 ± 0.03 |
| C[C@]1(C(=S)Br)CCC[C@@H]1Cl | 0.07 ± 0.03 |
| C/C(CC/C=C\Cl)=C(/S)Br | 0.98 ± 0.03 |

---

| isomer | energy |
|---|---|
| C=C(CCC)SBOC | 0.00 |
| C=C(SC)C(BO)CC | 0.13 ± 0.03 |
| CCC(BOC)C(C)=S | 0.44 ± 0.03 |
| C=C(S)C(BOC)CC | 0.70 ± 0.03 |
| CC[C@H]1B(OC)[C@]1(C)S | 1.35 ± 0.03 |

---

| isomer | energy |
|---|---|
| CC1CCC(=O)SC(=O)O1 | 0.00 |
| CC(=O)CCC(=O)SC=O | 0.31 ± 0.03 |
| C/C=C/CC(=O)SC(=O)O | 0.35 ± 0.03 |
| C=CCCC(=O)SC(=O)O | 0.40 ± 0.03 |
| CC1CC=C(O)SC(=O)O1 | 0.72 ± 0.03 |
| CC(CC=C=O)OC(O)=S | 1.01 ± 0.03 |

---

| isomer | energy |
|---|---|
| C=C/C=C/CC | 0.00 |
| C=C/C=C\CC | 0.05 ± 0.01 |
| CCC1C=CC1 | 0.52 ± 0.01 |
| C1C[C@@H]2CC[C@H]12 | 0.68 ± 0.01 |
| C[C@H]1[C@@H]2CC[C@H]12 | 0.69 ± 0.01 |

---

| isomer | energy |
|---|---|
| C=CC(=C)CC(C)=O | 0.00 |
| CC(=O)CC1=CCC1 | 0.45 ± 0.01 |
| C=C(O)CC1=CCC1 | 0.93 ± 0.01 |
| C[C@H]1CC2=CC[C@@H]2O1 | 1.24 ± 0.01 |
| C[C@]1(O)CC2=CC[C@H]21 | 2.21 ± 0.01 |

---

| isomer | energy |
|---|---|
| CSCC1(C=C=C(C)Cl)CP1 | 0.00 |
| CSC[C@]1(C#C[C@@H](C)Cl)CP1 | 0.05 ± 0.04 |
| CSCC(=C=C=C(C)Cl)CP | 0.37 ± 0.03 |

---

| isomer | energy |
|---|---|
| CCC/C(S)=C/C(=O)SC | 0.00 |
| CCC/C(S)=C\C(=O)SC | 0.12 ± 0.03 |
| CCCC(=S)CC(=O)SC | 0.16 ± 0.03 |
| CS[C@]1(O)CC(=S)C[C@@H]1C | 0.19 ± 0.03 |
| CCCC(=S)/C=C(\O)SC | 0.21 ± 0.03 |
| CCCC(=S)CC(=S)OC | 0.77 ± 0.03 |

---

| isomer | energy |
|---|---|
| C=C/N=C/CO | 0.00 |
| C=C/N=C\CO | 0.29 ± 0.02 |
| C=C=NCCO | 0.39 ± 0.02 |
| CC1=NC1CO | 0.64 ± 0.02 |
| C#CC(N)CO | 0.68 ± 0.02 |
| C=C1NC1CO | 0.97 ± 0.02 |